Substitution at carbon: 10 computed examples (gas phase, no zero-point energy; relative to the pair in contact; closed-shell steps only; from a machine-learned potential)

(barrier; kJ/mol)
COOCCCO.[N-]=[N+]=[N-] | CO[O-].[N-]=[N+]=NCCCO | 145 ± 3
C=[N+]([O-])[O-].Sc1ccccc1 | O=[N+]([O-])Cc1ccccc1.[SH-] | 97 ± 3
COOCSC.[N-]=[N+]=[N-] | CN=[N+]=[N-].CSCO[O-] | 164 ± 3
COOCc1ccc(C(F)(F)F)cc1.[F-] | CF.[O-]OCc1ccc(C(F)(F)F)cc1 | 149 ± 4
CCOOC.[O-]O | CCOO.CO[O-] | 100 ± 1
COOCc1ccncc1.[F-] | CO[O-].FCc1ccncc1 | 138 ± 3
C=[O+]C.COOCC(F)F | C=O.CO[O+](C)CC(F)F | 215 ± 3
C=C[O-].COOC | C=COC.CO[O-] | 123 ± 1
C=[O+]C.COOCC(F)F | C=O.C[O+](C)OCC(F)F | 230 ± 3
COOCCCO.[N-]=[N+]=[N-] | COOCCCN=[N+]=[N-].[OH-] | 341 ± 3